Computed reactions, easiest found (electronic energies, gas phase; products apart, ions in contact; closed-shell steps only)

reaction, barrier, reaction energy (kJ/mol)
COC/N=C(\CSC)OC -> C=C(NCOC)OC.C=S | 216 ± 3 | 136 ± 3
COC/N=C(\CSC)OC -> C=NC(CSC)OC.C=O | 226 ± 3 | 98 ± 3
COC/N=C(\CSC)OC -> COCN(C)C(=O)CSC | 234 ± 3 | -80 ± 3
CO/C(Cc1ccc(F)cc1)=N\CC(C)=O -> CO[C@]1(Cc2ccc(F)cc2)N=C[C@H](C)O1 | 249 ± 5 | -6 ± 5
CCCC=C=C(O)C(C)[SiH3] -> CC=C=C=CCCC.O[SiH3] | 199 ± 3 | 1 ± 3
CCCC=C=C(O)C(C)[SiH3] -> CCC/C=C\C(=O)C(C)[SiH3] | 203 ± 3 | -107 ± 3
CCCC=C=C(O)C(C)[SiH3] -> C=C[SiH3].CCCCC#CO | 263 ± 3 | 153 ± 3
CCCC=C=C(O)C(C)[SiH3] -> CCCC=C=C=O.CC[SiH3] | 368 ± 3 | 74 ± 3
CCC(C#N)C=S -> C=C.N#C/C=C\S | 202 ± 2 | 95 ± 2
CCC(C#N)C=S -> CC/C(C#N)=C\S | 243 ± 2 | -19 ± 2
CCC(C#N)C=S -> C=C.N=C=CC=S | 265 ± 2 | 183 ± 2
CCC(C#N)C=S -> CCC1(C=S)C=N1 | 299 ± 9 | 155 ± 2
CCC(C#N)C=S -> CCC=C=NC=S | 309 ± 2 | 106 ± 2
CO/C(CCCl)=N/CF -> C=N/C(=C/CCl)OC.F | 218 ± 3 | 108 ± 3
CO/C(CCCl)=N/CF -> CN(CF)C(=O)CCCl | 224 ± 3 | -79 ± 3
CO/C(CCCl)=N/CF -> C=N/C(=C\CCl)OC.F | 233 ± 3 | 93 ± 3
CO/C(CCCl)=N/CF -> C=C/C(=N\CF)OC.Cl | 261 ± 3 | 78 ± 3
COC([O-])(O)C(C)=N -> CC(=N)C(=O)[O-].CO | 51 ± 3 | -100 ± 2
COC([O-])(O)C(C)=N -> C=C([NH-])C(=O)OC.O | 106 ± 3 | 26 ± 2
COC([O-])(O)C(C)=N -> CC=N.COC(=O)[O-] | 161 ± 2 | -79 ± 2
C[C@H](O)[C@@H]1CCCPC1 -> C=CC1CCCPC1.O | 289 ± 3 | 67 ± 3
C[C@H](O)[C@@H]1CCCPC1 -> C1CCPCC1.CC=O | 372 ± 3 | 59 ± 3
C[C@H](O)[C@@H]1CCCPC1 -> C=PCCCCC(C)O | 440 ± 3 | 93 ± 3
C[C@H](O)[C@@H]1CCCPC1 -> CPCCC/C=C(\C)O | 490 ± 3 | 69 ± 3
COCC/C(=N\CCCl)OC -> C=C/C(=N\CCCl)OC.CO | 290 ± 3 | 68 ± 3
COCC/C(=N\CCCl)OC -> C=N/C(=C\COC)OC.CCl | 365 ± 3 | 157 ± 3
COCC/C(=N\CCCl)OC -> C=O.COCC[C]NCCCl | 382 ± 3 | 247 ± 3
COCC/C(=N\CCCl)OC -> C=C.C=O.CO/C=N/CCCl | 410 ± 3 | 157 ± 3